Calculated reactions, lowest barriers found (gas phase, no zero-point energy; products apart; closed-shell steps only; from a machine-learned potential, ±2 kJ/mol)

{
 "reactant": "CC[C@H](CBr)[C@@H]1[BH2-][NH2+]1",
 "reactions_kj_mol": [
  {
   "product": "CCC(CBr)CBN",
   "barrier": 192,
   "reaction_energy": -161
  },
  {
   "product": "CC[C@H](CBr)[C@@H]1BN1.[H][H]",
   "barrier": 202,
   "reaction_energy": 130,
   "type": "loss of hydrogen"
  },
  {
   "product": "BNCC(CC)CBr",
   "barrier": 251,
   "reaction_energy": -103
  },
  {
   "product": "CCCCBr.[BH2-]1C=[NH+]1",
   "barrier": 386,
   "reaction_energy": 162
  }
 ]
}


{
 "reactant": "C=C[C@H](C)C[C@@H](F)Cl",
 "reactions_kj_mol": [
  {
   "product": "C/C=C/C.C=C(F)Cl",
   "barrier": 273,
   "reaction_energy": 112
  },
  {
   "product": "C/C=C\\C.C=C(F)Cl",
   "barrier": 281,
   "reaction_energy": 116
  },
  {
   "product": "C=CC(C)/C=C/Cl.F",
   "barrier": 289,
   "reaction_energy": 68,
   "type": "loss of hydrogen fluoride"
  }
 ]
}


{
 "reactant": "CN/C(C)=N\\COC",
 "reactions_kj_mol": [
  {
   "product": "C=N/C(C)=N/C.CO",
   "barrier": 124,
   "reaction_energy": 103,
   "type": "loss of methanol"
  },
  {
   "product": "C=NC(C)NC.C=O",
   "barrier": 255,
   "reaction_energy": 115,
   "type": "loss of formaldehyde"
  },
  {
   "product": "C=C(NC)NCOC",
   "barrier": 262,
   "reaction_energy": 36,
   "type": "[1,3] hydrogen shift"
  },
  {
   "product": "C.CO/C=N/C(C)=N",
   "barrier": 337,
   "reaction_energy": 6,
   "type": "loss of methane"
  },
  {
   "product": "C=C([N-]COC)[NH2+]C",
   "barrier": 339,
   "reaction_energy": 201,
   "type": "[1,3] hydrogen shift"
  },
  {
   "product": "C.CN=C=NCOC",
   "barrier": 419,
   "reaction_energy": 95,
   "type": "loss of methane"
  }
 ]
}